Calculated start, saddle point and product (gas phase, no zero-point energy; machine-learned potential, ±3 kJ/mol)

CN1CS/C(=N\SN)C1 → CN(C=S)C/C=N\SN

Reactant (Å):
C 1.147 2.589 0.581
N 1.037 1.159 0.366
C 1.648 0.760 -0.885
S 1.162 -0.972 -1.129
C -0.291 -0.720 -0.160
N -1.193 -1.575 0.113
S -1.042 -3.129 -0.543
N -2.356 -3.930 0.082
C -0.341 0.704 0.325
H 0.709 2.843 1.544
H 0.635 3.170 -0.201
H 2.197 2.874 0.595
H 2.733 0.829 -0.826
H 1.288 1.352 -1.738
H -3.239 -3.548 -0.221
H -2.325 -4.032 1.085
H -0.945 1.297 -0.385
H -0.803 0.760 1.308

Transition state (Å), 317 kJ/mol above it:
C 1.078 2.587 0.573
N 1.313 1.151 0.635
C 1.657 0.573 -0.574
S 1.587 -1.196 -0.503
C -0.150 -0.552 -0.074
N -1.260 -1.249 -0.152
S -1.119 -2.893 -0.393
N -2.558 -3.338 -1.100
C 0.183 0.364 1.126
H 0.928 2.971 1.578
H 0.197 2.816 -0.037
H 1.947 3.075 0.140
H 2.345 1.099 -1.223
H 0.126 0.398 -0.960
H -2.711 -2.904 -1.998
H -3.355 -3.207 -0.494
H -0.645 1.014 1.411
H 0.463 -0.280 1.958

Product (Å), at 21 kJ/mol:
C 1.260 2.139 0.529
N 1.466 0.808 -0.007
C 2.460 0.539 -0.864
S 2.739 -0.887 -1.630
C -0.632 -0.240 -0.709
N -1.725 -0.886 -0.580
S -1.976 -1.788 0.828
N -3.511 -2.386 0.618
C 0.474 -0.196 0.311
H 1.238 2.107 1.618
H 0.317 2.555 0.173
H 2.074 2.784 0.210
H 3.112 1.394 -1.023
H -0.485 0.316 -1.632
H -3.589 -3.016 -0.166
H -4.218 -1.667 0.580
H 0.056 0.028 1.296
H 0.963 -1.173 0.356

Bond lengths, start to saddle to product (Å; atoms in order): C3–H14 1.10, 1.59, 3.05; S4–C5 1.77, 1.90, 3.55; C5–H14 3.05, 1.33, 1.09


C=N[Si@@](N)(S)[C@@H](N)CC → C=N[Si@@]([NH3+])([S-])[C@@H](N)CC ([1,3] hydrogen shift)

Reactant (Å):
C 0.197 -3.459 0.132
N 0.089 -2.502 -0.690
Si 0.818 -0.939 -0.413
N 1.742 -0.728 0.997
S 2.063 -0.727 -2.123
C -0.618 0.259 -0.313
N -1.341 -0.080 0.929
C -0.156 1.714 -0.274
C -1.307 2.711 -0.215
H 0.773 -3.396 1.063
H -0.293 -4.413 -0.068
H 2.674 -1.082 1.117
H 1.290 -0.479 1.861
H 2.662 0.375 -1.652
H -1.239 0.128 -1.210
H -1.741 -1.008 0.854
H -2.122 0.550 1.064
H 0.503 1.859 0.585
H 0.438 1.908 -1.169
H -2.000 2.555 -1.042
H -0.937 3.734 -0.276
H -1.866 2.631 0.717

Transition state (Å), 124 kJ/mol above it:
C 0.400 -3.395 0.238
N 0.127 -2.503 -0.615
Si 0.762 -0.893 -0.685
N 1.986 -0.526 0.620
S 2.140 -0.450 -2.138
C -0.701 0.237 -0.385
N -1.302 -0.160 0.900
C -0.290 1.707 -0.347
C -1.477 2.654 -0.207
H 1.106 -3.257 1.068
H -0.074 -4.376 0.183
H 2.463 -1.307 1.053
H 1.735 0.153 1.328
H 2.579 -0.199 -0.548
H -1.391 0.109 -1.234
H -1.636 -1.115 0.848
H -2.114 0.412 1.098
H 0.400 1.872 0.486
H 0.256 1.938 -1.263
H -2.193 2.495 -1.013
H -1.151 3.693 -0.250
H -1.996 2.519 0.741

Product (Å), at 8 kJ/mol:
C 0.399 -3.488 -0.742
N 0.213 -2.474 -0.001
Si 0.899 -0.918 -0.462
N 1.591 -0.555 1.281
S 2.293 -0.714 -1.845
C -0.568 0.259 -0.277
N -1.124 0.050 1.080
C -0.155 1.716 -0.459
C -1.324 2.691 -0.400
H 1.000 -3.455 -1.656
H -0.046 -4.449 -0.476
H 1.948 -1.390 1.731
H 0.785 -0.192 1.808
H 2.334 0.133 1.230
H -1.299 0.016 -1.060
H -1.457 -0.904 1.163
H -1.920 0.656 1.239
H 0.579 1.986 0.308
H 0.357 1.806 -1.419
H -2.080 2.428 -1.142
H -0.995 3.709 -0.602
H -1.802 2.699 0.581

Bond lengths, start to saddle to product (Å; atoms in order): S5–H14 1.34, 1.67, 3.19; N4–H14 3.01, 1.35, 1.01